Isomers by computed energy, kcal/mol (gas phase, no zero-point energy; best shapes found; ±0.6 kcal/mol)

isomer,energy
C=C1CC(=O)NC1=C,0
C#CC(=C)CC(N)=O,31
CC1=C=CNC(=O)C1,42
C#CC(=C)CC(=N)O,42
C=C=C=COC(=C)N,73
NC12C=C=C(CO1)C2,106

---

isomer,energy
O=C1CCC=C1S,0
OC1=CCCC1=S,4
OC1=CCC=C1S,15
OC1=C(S)CC=C1,17

---

isomer,energy
O=C(F)P1CCCS1,0
O=C1SCCCP1F,3
O[C@@]1(F)[C@@H]2CSP1C2,17
O=C(F)/P=C\CCS,36
O/C(F)=P\CCC=S,54

---

isomer,energy
CCC(C)(CF)C(=O)F,0
CC/C(=C\F)C(C)(O)F,18
CC/C(CF)=C(/O)CF,28
CC[C@@]1(CF)C[C@@]1(O)F,31
CC/C(CF)=C(\F)CO,31

---

isomer,energy
C/N=C(\F)C1(C)N=CCO1,0
C/N=C(F)/C(C)=N/CC=O,7
C=C(/N=C/OC)/C(F)=N/C,13
C/N=C(\F)C(C)/N=C\C=O,13
C=C(/N=C\CO)/C(F)=N/C,16
C/N=C(F)/C(C)=N/C1CO1,26
CN/C(F)=C(C)\N=C1/CO1,36

---

isomer,energy
CC(=O)C(O)C#N,0
CC(=O)N=C=CO,29
CC12ON1/C2=C/O,101

---

isomer,energy
CC(=O)N1CCOP1,0
CCO/P=N\C(C)=O,2
C=COPNC(C)=O,9
CC1N=POCCO1,14
CC1=NPOCCO1,16
C=CO/C(C)=N\PO,26
C=C1NPOCCO1,28
C=C=NPOCCO,42

---

isomer,energy
CC(=S)C(C)=C=O,0
CC(=O)C1=C(C)S1,30
C=C1S/C1=C(\C)O,30
C[C@@H]1S[C@@]12CC2=O,36
CC1=C=C(C)SO1,43
C=C1[SH+]/C1=C(/C)[O-],58

---

isomer,energy
C#C/C(C)=N/OCN,0
C=C=C(C)NOC=N,4
C#CC1(C)NCON1,7
C#C/C(C)=N\CON,13
C#CC(C)(N=C)NO,16

---

isomer,energy
NC1(N)CC(S)[C]N1,0
CC(N)(N)NC#CS,4
CC(N)(N)[NH+]=C=C[S-],10